Lowest calculated barriers found (electronic energies, gas phase; closed-shell steps only; ±0.7 kcal/mol)

product, barrier, reaction energy (kcal/mol)

From N=CC#CCS
NC=C=C1CS1	54.6	5.8
N=C/C=C1\CS1	64.3	-12.6
NC=C=C=CS	75.2	5.8

---

From CC#C[C@@]12C[C@@H]1O[C@@H](F)O2
CC#CC1=C(C)OC(F)O1	57.8	-20.2
C=C1O[C@@H](F)O[C@@H]1C#CC	61.0	-12.9
C=C=C=C1O[C@H](F)O[C@H]1C	67.6	-7.3
C=C=C=C1CCOC(F)O1	76.6	-2.7
CC#CC1(OC(O)F)C=C1	81.6	25.5
C=C1OC(F)OC1=C=CC	91.1	-14.7